[R]C1CO1 with methylamine: calculated barriers against R (gas phase, no zero-point energy; relative to separate molecules; lowest routes found; ±0.6 kcal/mol)

R = fluoromethyl: CN.FCC1CO1 → CNC(CO)CF

barrier, kcal/mol
CN.NC1CO1 → CNC(N)CO: 26.7
CN.C[Si](C)(C)C1CO1 → CNC(CO)[Si](C)(C)C: 43.1
CC#CC1CO1.CN → CC#CC(CO)NC: 43.5
CN.COCC1CO1 → CNC(CO)COC: 48.1
CN.O=C(O)CC1CO1 → CNC(CO)CC(=O)O: 48.3
CN.FCC1CO1 → CNC(CO)CF: 48.5
C1CO1.CN → CNCCO: 49.0